Computed reactions, easiest found (gas phase, no zero-point energy; reactants and products apart; closed-shell steps only; ±0.6 kcal/mol)

reaction, reaction energy, barrier (kcal/mol)
COC(=O)C1CO1.N>>CO[C@](N)(O)[C@H]1CO1  2.0  38.0
COC(=O)C1CO1.N>>CO[C@](N)(O)[C@@H]1CO1  1.4  41.0
COC(=O)C1CO1.N>>COC(=O)C(N)CO  -31.6  52.0
C=C(C)C1CO1.N>>C=C(C)C(N)CO  -27.0  50.4
C=C(C)C1CO1.N>>C=C(C)C(O)CN  -28.4  52.1
C=C(C)C1CO1.N>>C[C@H](CN)[C@H]1CO1  -12.9  53.8
C=C(C)C1CO1.N>>CC(C)(N)C1CO1  -17.7  55.1
C=C(C)C1CO1.N>>C[C@H](CN)[C@@H]1CO1  -12.8  56.9
CC#COC#CC(C)CO>>C=O.CC#COC=C=CC  7.6  43.5
CC#COC#CC(C)CO>>C=O.CC#COC#CCC  20.4  94.4
C/C(CC(=O)O)=C(\O)F>>CC(=C=O)CC(=O)O.F  10.3  48.5
C/C(CC(=O)O)=C(\O)F>>C=C(C)C(O)F.O=C=O  -6.2  50.6
C/C(CC(=O)O)=C(\O)F>>C[C@H]1CC(=O)O[C@@]1(O)F  -20.1  57.3
C/C(CC(=O)O)=C(\O)F>>CC(CC(=O)O)C(=O)F  -22.7  59.5
C/C(CC(=O)O)=C(\O)F>>CC(C)=C(O)F.O=C=O  -5.5  75.9
C/C(CC(=O)O)=C(\O)F>>CC1=C[C@H](O)O[C@@]1(O)F  3.2  85.5
CSN=C=S.NOC1N=C1S>>CS/N=C(/S)SC1=NC1ON  -5.7  35.1
CC1CO1.NN>>CC(CO)NN  -30.3  48.2
C=NOC/C(O)=C/N>>NC1CNOCC1=O  -13.1  34.1
C=NOC/C(O)=C/N>>C=C(O)C(N)CN=O  6.5  36.9
CSOC(O)(CO)C(=O)Cl>>CSOC(=O)CO.Cl.[C-]#[O+]  4.5  33.1
CSOC(O)(CO)C(=O)Cl>>CSOC1(O)COC1=O.Cl  15.3  40.6
CSOC(O)(CO)C(=O)Cl>>C=S.O=C(Cl)C(O)(O)CO  9.7  57.8
CSOC(O)(CO)C(=O)Cl>>CSO[C@]1(O)CO[C@@]1(O)Cl  17.8  59.2
CSOC(O)(CO)C(=O)Cl>>CSO/C(=C/O)C(=O)Cl.O  12.0  80.2